Easiest reactions found, calculated (gas phase, electronic energies; products apart; ±0.5 kcal/mol)

Start: NCNC1=CCC1
- C=CC(=C)NCN: ΔE -8 kcal/mol; activation energy 39 kcal/mol  (ring opening)
- C=N.N=C1CCC1: ΔE 16 kcal/mol; activation energy 47 kcal/mol
- C=NC1=CCC1.N: ΔE 16 kcal/mol; activation energy 53 kcal/mol  (loss of ammonia)
- NCN=C1CCC1: ΔE -4 kcal/mol; activation energy 77 kcal/mol
- CCC=C=NCN: ΔE -2 kcal/mol; activation energy 92 kcal/mol